Lowest calculated barriers found (gas phase, no zero-point energy; relative to separate molecules; ±0.8 kcal/mol)

Start: C=C(C)C1CO1.C[C@@H]1NC[C@@H]1S

| product | barrier (kcal/mol) | reaction energy (kcal/mol) |
|---|---|---|
| C[C@@H]1NC[C@@H]1SC(C)(C)[C@H]1CO1 | 42.0 | -23.4 |
| C[C@@H](CN1C[C@H](S)[C@@H]1C)[C@@H]1CO1 | 50.3 | -22.8 |